Calculated reactions (electronic energies, gas phase; relative to the pair in contact)

{"reactant": "CC#CCCBr.[BH4-]", "reactions_kj_mol": [{"product": "B.CC#CCC.[Br-]", "barrier": 67, "error": 2, "type": "loss of bromide"}]}
{"reactant": "C=[O+]C.ClCCCBr", "reactions_kj_mol": [{"product": "CC1C[Br+]1.COCCl", "barrier": 115, "error": 2}]}
{"reactant": "BrCCc1ccco1.[F-]", "reactions_kj_mol": [{"product": "C=Cc1ccco1.F.[Br-]", "barrier": 15, "error": 3, "type": "loss of bromide"}, {"product": "FCCc1ccco1.[Br-]", "barrier": 29, "error": 3, "type": "substitution at carbon"}, {"product": "F.[O-]/C=C\\C#CCCBr", "barrier": 169, "error": 3}, {"product": "[O-]/C(=C\\C=C/F)CCBr", "barrier": 196, "error": 3}, {"product": "[CH-]=CO/C(=C/F)CCBr", "barrier": 381, "error": 3}]}
{"reactant": "C[O-].N#Cc1ccc(CCBr)cc1", "reactions_kj_mol": [{"product": "COCCc1ccc(C#N)cc1.[Br-]", "barrier": 16, "error": 4, "type": "substitution at carbon"}, {"product": "CO.N#Cc1ccc(C[CH-]Br)cc1", "barrier": 40, "error": 4, "type": "hydrogen transfer between molecules"}]}
{"reactant": "Nc1ccc(CCBr)cc1.[Cl-]", "reactions_kj_mol": [{"product": "Nc1ccc(CCCl)cc1.[Br-]", "barrier": 60, "error": 3, "type": "substitution at carbon"}, {"product": "C=Cc1ccc(N)cc1.Cl.[Br-]", "barrier": 112, "error": 3, "type": "loss of bromide"}, {"product": "Nc1ccc(CCl)cc1.[CH2-]Br", "barrier": 434, "error": 9, "type": "substitution at carbon"}]}
{"reactant": "C=C(C)CCBr.C=[NH2+]", "reactions_kj_mol": [{"product": "C=C(CC[NH3+])CCBr", "barrier": 13, "error": 2, "type": "addition"}, {"product": "C=C(CCBr)C[NH2+]C", "barrier": 100, "error": 3, "type": "addition"}, {"product": "C=[NH+]CC(C)CCBr", "barrier": 163, "error": 2, "type": "addition"}, {"product": "C=C(C)CC(Br)C[NH3+]", "barrier": 237, "error": 2, "type": "addition"}]}
{"reactant": "CC(Br)C=O.[OH-]", "reactions_kj_mol": [{"product": "CC=C=O.O.[Br-]", "barrier": 19, "error": 2, "type": "loss of bromide"}]}
{"reactant": "C=C(C)CCBr.C[S-]", "reactions_kj_mol": [{"product": "C=C(C)CCSC.[Br-]", "barrier": 33, "error": 3, "type": "substitution at carbon"}, {"product": "C=CC(=C)C.CS.[Br-]", "barrier": 52, "error": 3, "type": "loss of bromide"}, {"product": "C=C(C)CSC.[CH2-]Br", "barrier": 235, "error": 3}, {"product": "CC(C)(C[S-])CCBr", "barrier": 342, "error": 2, "type": "addition"}]}